Computed reactions, easiest found (gas phase, no zero-point energy; products apart; closed-shell steps only)

CC(C)[C@@H]1CO[C@H](N=[N+]=[N-])C1

| product | barrier (kcal/mol) | reaction energy (kcal/mol) |
|---|---|---|
| CC(C)C1CN=COC1.N#N | 35.6 ± 0.8 | -53.2 ± 0.8 |
| CC(C)C1C=COC1.[N-]=[N+]=N | 42.9 ± 0.8 | 21.7 ± 0.8 |
| CC(C)C1CO/C(=N\N=N)C1 | 60.3 ± 0.8 | 4.8 ± 0.8 |

COP(=O)(OC)OC1CCCO1

| product | barrier (kcal/mol) | reaction energy (kcal/mol) |
|---|---|---|
| C1=COCC1.COP(=O)(O)OC | 35.9 ± 0.8 | 20.5 ± 0.8 |
| COP1(O)(OC2CCCO2)CO1 | 69.6 ± 0.8 | 45.5 ± 0.8 |
| COP1(O)(OC)OC2CC1CO2 | 70.8 ± 0.9 | 35.2 ± 0.8 |
| C=O.CO[PH](=O)OC1CCCO1 | 106.2 ± 0.8 | 44.8 ± 0.8 |

COO[C@@H]1C[C@H](C(N)=O)CO1

| product | barrier (kcal/mol) | reaction energy (kcal/mol) |
|---|---|---|
| COO[C@@H]1C[C@H](C(=N)O)CO1 | 47.0 ± 0.8 | 12.7 ± 0.8 |
| COOC1C/C(=C(\N)O)CO1 | 64.5 ± 0.8 | 25.8 ± 0.8 |

O=C[C@@H]1CO[C@@H](ON=O)C1

| product | barrier (kcal/mol) | reaction energy (kcal/mol) |
|---|---|---|
| O=CCC(C=O)CON=O | 35.4 ± 0.7 | 6.5 ± 0.7 |
| N=O.O=CC1COC(=O)C1 | 36.5 ± 0.7 | -2.1 ± 0.7 |
| C=O.O=NOC1CC=CO1 | 68.0 ± 0.7 | 29.0 ± 0.7 |
| C=C(C=O)CC(O)ON=O | 76.6 ± 0.7 | 5.5 ± 0.7 |
| O=CC(/C=C\ON=O)CO | 87.8 ± 0.7 | 14.0 ± 0.7 |

[N-]=[N+]=NC(=O)[C@@H]1C[C@@H](C(=O)O)CO1

| product | barrier (kcal/mol) | reaction energy (kcal/mol) |
|---|---|---|
| N#N.O=C=N[C@@H]1C[C@@H](C(=O)O)CO1 | 27.5 ± 0.9 | -58.6 ± 0.9 |
| O=C=C1CC(C(=O)O)CO1.[N-]=[N+]=N | 71.6 ± 0.9 | 46.0 ± 0.9 |
| N#N.N=C=O.O=C(O)C1C=COC1 | 78.2 ± 0.9 | -39.5 ± 0.9 |
| O=C=O.[N-]=[N+]=NC(=O)C1CCCO1 | 78.4 ± 0.9 | -4.8 ± 0.9 |

CC(=O)O[C@@H]1CO[C@@H](C(=O)N=[N+]=[N-])C1

| product | barrier (kcal/mol) | reaction energy (kcal/mol) |
|---|---|---|
| CC(=O)O[C@@H]1CO[C@@H](N=C=O)C1.N#N | 26.1 ± 1.0 | -58.7 ± 1.0 |
| CC(=O)OC1COC(=C=O)C1.[N-]=[N+]=N | 68.0 ± 1.0 | 45.2 ± 1.0 |
| CC(=O)O[C@@H]1CN=[N+]2N=C([O-])[C@@H](C1)O2 | 99.5 ± 1.0 | 63.2 ± 1.0 |

[N-]=[N+]=C[C@@H]1C[C@H](N)CO1

| product | barrier (kcal/mol) | reaction energy (kcal/mol) |
|---|---|---|
| N=N[C@H]1N[C@@H]2CO[C@H]1C2 | 46.5 ± 0.6 | -3.6 ± 0.6 |
| N[C@@H]1CO[C@@H]2C=NN[C@H]12 | 50.4 ± 0.7 | -17.6 ± 0.7 |
| N[C@H]1C[C@H]2C=NN[C@@H]1O2 | 51.2 ± 0.6 | -15.5 ± 0.6 |
| N[C@@H]1CO[C@@H]2C=NN[C@@H]12 | 70.4 ± 0.6 | 4.2 ± 0.6 |
| N[C@H]1C[C@H]2C=NN(C1)O2 | 83.1 ± 0.6 | 19.7 ± 0.6 |

C[C@@H]1CO[C@H](N[N+](=O)[O-])C1

| product | barrier (kcal/mol) | reaction energy (kcal/mol) |
|---|---|---|
| C[C@@H]1CO[C@H](/N=[N+](\[O-])O)C1 | 41.2 ± 0.7 | 8.9 ± 0.7 |
| C[C@@H]1CO[C@H](O[N+](=N)[O-])C1 | 49.2 ± 0.7 | 10.6 ± 0.7 |
| CC1COC(=N)C1.O=NO | 52.2 ± 0.8 | -10.1 ± 0.7 |

CC[C@@H]1CO[C@@H](OP(=O)(OC)OC)C1

| product | barrier (kcal/mol) | reaction energy (kcal/mol) |
|---|---|---|
| CCC1C=COC1.COP(=O)(O)OC | 34.7 ± 1.0 | 19.0 ± 1.0 |
| CCC(C)CC(=O)OP(=O)(OC)OC | 93.3 ± 2.2 | -10.9 ± 1.0 |

O=[N+]([O-])N[C@@H]1C[C@H](Cc2ccccc2)CO1

| product | barrier (kcal/mol) | reaction energy (kcal/mol) |
|---|---|---|
| [O-]/[N+](O)=N\[C@@H]1C[C@H](Cc2ccccc2)CO1 | 41.2 ± 1.1 | 8.7 ± 1.1 |
| N=COCC(CON=O)Cc1ccccc1 | 95.8 ± 1.1 | -5.0 ± 1.1 |

O=NO[C@@H]1C[C@@H](C(F)(F)F)CO1

| product | barrier (kcal/mol) | reaction energy (kcal/mol) |
|---|---|---|
| O=CCC(CON=O)C(F)(F)F | 33.5 ± 0.8 | 6.8 ± 0.8 |
| N=O.O=C1CC(C(F)(F)F)CO1 | 36.8 ± 0.8 | -2.3 ± 0.8 |
| FC(F)(F)C1C=COC1.O=NO | 46.7 ± 0.8 | 21.0 ± 0.8 |
| F.O=NOC1CC(=C(F)F)CO1 | 77.3 ± 0.8 | 32.2 ± 0.8 |

O=[N+]([O-])O[C@@H]1C[C@@H]([N+](=O)[O-])CO1

| product | barrier (kcal/mol) | reaction energy (kcal/mol) |
|---|---|---|
| O=C1CC([N+](=O)[O-])CO1.O=NO | 43.7 ± 0.9 | -33.4 ± 0.8 |